Calculated reactions and barriers (gas phase, no zero-point energy; reactants and products apart; closed-shell steps only; machine-learned potential, ±3 kJ/mol)

reactant: O=C/[CH:2]=[CH:1]/CCl.[N+](#[CH:3])[O-:4]
product: O=C[C@@H:2]1[C@@H:1](CCl)[O:4]N=[CH:3]1
bonds: formed C1–O4, C2–C3
reaction energy: -172 kJ/mol
barrier: 45 kJ/mol

reactant: ClC/C=C/[CH:1]=[O:2].[N+](#[CH:3])[O-:4]
product: ClC/C=C/[CH:1]1[O:2][CH:3]=N[O:4]1
bonds: formed C1–O4, O2–C3
reaction energy: -136 kJ/mol
barrier: 65 kJ/mol

reactant: Cl[CH2:2]/C=C/C=[O:1].[N+](#[CH:3])[O-:4]
product: Cl/[CH:2]=C\C=C/[OH:1].[N+](#[C-:3])[OH:4]
bonds: broken C2–H5, C3–H6; formed O1–H6, H5–O4
reaction energy: 85 kJ/mol
barrier: 121 kJ/mol

reactant: O=C/[CH:1]=C/CCl.[N+](#[CH:2])[O-:3]
product: O=C/[C:1](=C/CCl)[O:3]N=[CH2:2]
bonds: broken C1–H4; formed C1–O3, H4–C2
reaction energy: -92 kJ/mol
barrier: 190 kJ/mol

reactant: OC[CH2:2]C[NH2:1].[NH2:3][OH:4]
product: OC[CH2:2]C[NH2:1].[NH3+:3][O-:4]
bonds: broken N1–H5, C2–H6, O4–H7; formed N1–H6, C2–H7, H5–N3
reaction energy: 103 kJ/mol
barrier: 251 kJ/mol

reactant: NC/C=C/[CH:1]=[O:2].[NH3:3]
product: NC/C=C/[CH:1]([OH:2])[NH2:3]
bonds: broken N3–H4; formed C1–N3, O2–H4
reaction energy: -25 kJ/mol
barrier: 144 kJ/mol

reactant: C[S:1](=O)(CN)=[O:2].O[BH2:3]
product: C[SH:1](=O)(CN)[O:2][BH:3]O
bonds: broken B3–H4; formed S1–H4, O2–B3
reaction energy: 63 kJ/mol
barrier: 130 kJ/mol

reactant: NC[S:1](=O)([CH3:2])=[O:3].O[BH2:4]
product: NC[S:1](=O)[O:3][BH:4]O.[CH4:2]
bonds: broken S1–C2, B4–H5; formed C2–H5, O3–B4
reaction energy: -161 kJ/mol
barrier: 247 kJ/mol